Calculated reactions, lowest barriers found (electronic energies, gas phase; reactants and products apart; closed-shell steps only; ±0.6 kcal/mol)

product, barrier, reaction energy (kcal/mol)

From CCC(=O)CNO
CCC1(O)CNO1	53	13
C=N.CCC(=O)O	53	-31
CCC(=O)C=N.O	54	-25
C=[NH+][O-].CCC=O	62	28
CC/C([O-])=C/[NH2+]O	64	24
CC/C(O)=C/NO	77	8

* * *

From C[C@H](O)[C@H](O)[C@H](C)Cl
C=C[C@@H](O)[C@H](C)O.Cl	53	23
C/C=C(/O)C(C)O.Cl	59	19
C[C@H](O)[C@H](O)CCCl	70	2
C=C[C@H](O)[C@H](C)Cl.O	70	17
C/C=C(\O)C(C)Cl.O	72	11
C/C(O)=C/C(C)Cl.O	78	10
C/C(Cl)=C\C(C)O.O	78	17

* * *

From C/C=C/OPO.C=C=CC(=S)Br
C=C1C=C(Br)S[C@H](C)[C@H]1OPO	11	-55
C[C@H]1C/C(=C/C(=S)Br)[C@@H]1OPO	16	-32
C=C=C[C@H](Br)S[C@@H](C=C)OPO	25	-12
CCC(CC#CC(=S)Br)OPO	39	-25

* * *

From C=CCSC(C)N
C=CC.CC(N)=S	42	2
C=CCS.CC=N	48	19
C[C@H]1CS[C@H](C)N1	56	-17
CC1NCCCS1	60	-16
C=CCSC=C.N	73	18
C[C@H]1CS[C@@H](N)C1	94	-21

* * *

From C/C=C(/C)C(C)(C)N1CC1
C1=NC1.CCC(C)=C(C)C	54	23
C1CN1.C=C(C)/C(C)=C\C	72	14

* * *

From CB(C)NOC=N
C.CB1N=CON1	56	-13
C/B=N/C.N=CO	65	-9

* * *

From C#CN(CC(=O)O)C(=O)O
C=C=NCC(=O)O.O=C=O	39	-14
C=C1OC(=O)CN1C(=O)O	45	-30
C#CN1CC(O)(O)OC1=O	46	10
C#CNCC(=O)O.O=C=O	50	-1

* * *

From BN/C=N/CO.C1SN=C2SC12
OC/N=C/N[BH2-]SC1=N[S+]2CC12	12	-5